Lowest calculated barriers found (gas phase, no zero-point energy; products apart; from a machine-learned potential)

CCCC(C)(C=S)CC(C)=O

| product | barrier (kcal/mol) | reaction energy (kcal/mol) |
|---|---|---|
| C=C1C[C@](C)(CCC)[C@H](S)O1 | 40.2 ± 0.8 | 2.4 ± 0.8 |
| C.CCCC(C)(C=S)C=C=O | 93.4 ± 0.8 | 26.7 ± 0.8 |


CN1C[C@H](N)[C@@H]1O

| product | barrier (kcal/mol) | reaction energy (kcal/mol) |
|---|---|---|
| CNCC(N)C=O | 38.3 ± 0.5 | -9.2 ± 0.5 |
| C/N=C/O.C=CN | 64.0 ± 2.1 | 4.0 ± 0.5 |
| C[NH+]1C[C-](N)C1O | 83.1 ± 0.5 | 58.6 ± 0.5 |
| CN(C)C(O)C=N | 97.8 ± 0.5 | -4.2 ± 0.5 |